Calculated relative energies of isomers, kcal/mol (electronic energies, gas phase; best shapes found; ±0.8 kcal/mol)

C=C1CCN[Si@H](C)[C@@H]1S  0
C[SiH2]SC1=C(C)CCN1  6
C=CCCNC(=S)[SiH2]C  26
C=C1CCNC1(S)[SiH2]C  28
C[SiH2]/C(S)=C(/C)CC=N  32
C=C1CC[NH2+]C1([S-])[SiH2]C  45

[O-]C(=S)NCCCl  0
O/C([S-])=N/CCCl  9
[O-]/C(S)=N/CCCl  16

C=C1N2S[C@H](O)[C@@]1(C)OC2=O  0
C=C=C(C)OC(=O)NSC=O  16
C#C[C@]1(C)OC(=O)NS[C@@H]1O  21
CC1=C=COC(=O)NSC1O  23
C#C[C@]1(C)OC(O)=NS[C@@H]1O  27
C#C[C@](C)(O)[C@@H](O)SN=C=O  29
C#CC(C)(C=O)O/C(O)=[NH+]\[S-]  53

CC[C@]1(N)S[C@H]1NC  0
CC/C(N)=C(\S)NC  2
CC/C(N)=C(\[S-])[NH2+]C  14

CNC1(NC)OCOC1(F)S  0
CNC(NC)(OCO)C(F)=S  10
CN[C@]1(OCO)N(C)[C@@]1(F)S  25

CCC(C(=O)SC)C(=S)OC  0
CC[C@H]1C(=O)S[C@@]1(OC)SC  10
CC[C@]1(C=O)S[C@]1(OC)SC  24
CCC(=C=O)C(S)(OC)SC  31
CC[C@H](C#[O+])[C@]([S-])(OC)SC  57